Calculated reaction energies (gas phase, electronic energies; reactants and products apart; closed-shell steps only; ±0.7 kcal/mol)

From N[C@H]1SCC[C@@H]2N[C@@H]12

| product | reaction energy (kcal/mol) | kind |
|---|---|---|
| NC1[CH-][NH+]=CCCS1 | -3 | ring opening |
| N=C[C@@H]1N[C@H]1CCS | -16 |  |


From C=C1SCNC=C1CO

| product | reaction energy (kcal/mol) | kind |
|---|---|---|
| CC1=C(C[O-])C=[NH+]CS1 | 44 | [1,5] hydrogen shift |
| C=N/C=C(/CO)C(=C)S | 21 |  |
| C=N/C=C(/CO)C(C)=S | 15 |  |
| C=O.CC1=C=CNCS1 | 55 | loss of formaldehyde |
| C=C1C=CNCS1.C=O | 20 | loss of formaldehyde |
| C1=C2COCC2SCN1 | 0 |  |


From FC1(Cl)C2=C1C2.NN=C=S

| product | reaction energy (kcal/mol) | kind |
|---|---|---|
| F[C@]1(Cl)[C@@]23C[C@@]12C([S-])=N[NH2+]3 | -51 | [3+2] cycloaddition |
| N=NC(=S)[C@]12C[C@H]1[C@@]2(F)Cl | -66 | addition |


From CC(C=O)NO.CC1(N)NP1

| product | reaction energy (kcal/mol) | kind |
|---|---|---|
| C[C@H](COP1N[C@@]1(C)N)NO | -29 | addition |
| C[C@H](NO)[C@H](O)P1N[C@@]1(C)N | -22 | addition |
| CC1(N)NP1C=O.CCNO | 0 |  |


From C=C(C)[C@](C)(N)[C@@H](C)OC

| product | reaction energy (kcal/mol) | kind |
|---|---|---|
| C=COC.CC(C)=C(C)N | 18 |  |
| C=CC(C)(N)C(=C)C.CO | 19 | loss of methanol |
| CO[C@H](C)[C@@]1(C)NC1(C)C | 8 |  |
| C.C=C(C)C(=N)C(C)OC | 10 | loss of methane |
| C[C@H]1OCC(C)(C)[C@]1(C)N | -19 |  |
| C=C(C)C(C)=N.CCOC | 14 |  |
| CO[C@@H]1CC[C@H](C)[C@]1(C)N | -17 |  |


From OC12CC=C(OCC1)O2

| product | reaction energy (kcal/mol) | kind |
|---|---|---|
| O=C1OCC[C@]2(O)C[C@@H]12 | -4 | [1,3] shift of a group |
| O=C1O[C@]2(O)CC[C@H]1C2 | -66 | [1,3] shift of a group |
| C=C.O=C=CCC(=O)O | -23 | loss of ethylene |